Easiest reactions found, calculated (gas phase, electronic energies; ±0.7 kcal/mol)

reactant: CCCCC1N=C(Cl)C1=O
product: CCCC/C=N\C(Cl)=C=O
reaction energy: 11 kcal/mol
barrier: 39 kcal/mol

reactant: CCCCC1N=C(Cl)C1=O
product: CCC/C=C/NC(Cl)=C=O
reaction energy: 13 kcal/mol
barrier: 63 kcal/mol

reactant: CCCCC1N=C(Cl)C1=O
product: CCCCC(=C=O)/N=C/Cl
reaction energy: 5 kcal/mol
barrier: 75 kcal/mol

reactant: CCCCC1N=C(Cl)C1=O
product: CCCC1CN=C(Cl)C1=O
reaction energy: -23 kcal/mol
barrier: 84 kcal/mol

reactant: CCCCC1N=C(Cl)C1=O
product: CCCCC1=NC(Cl)=C1O
reaction energy: 42 kcal/mol
barrier: 100 kcal/mol